Lowest calculated barriers found (gas phase, electronic energies; reactants and products apart; closed-shell steps only; from a machine-learned potential)

reaction, barrier, reaction energy (kcal/mol)
CC=C=NC1(C)CC1 -> C=C1CC1.CCC#N | 48.0 ± 0.6 | +6.8 ± 0.6
CC=C=NC1(C)CC1 -> CC1=CC1.CCC#N | 51.2 ± 0.6 | +18.3 ± 0.6
CC=C=NC1(C)CC1 -> C=C/C(C)=N\C=C\C | 53.7 ± 2.1 | -16.6 ± 0.6
CC=C=NC1(C)CC1 -> CC(C#N)C1(C)CC1 | 62.1 ± 2.1 | -30.4 ± 0.6
COC1C=CO1.C[B-](=C=O)C=[NH2+] -> COC1=CC(/C(O)=[B-](\C)C=[NH2+])O1 | 48.9 ± 2.2 | -5.3 ± 0.8
CN1CC2=C1CO2 -> C=C1C(=O)CN1C | 16.4 ± 0.5 | -76.6 ± 0.5
CN1CC2=C1CO2 -> C=C1OC/C1=N\C | 31.5 ± 0.5 | -64.7 ± 0.5
CC(=O)CBCC1CCC1 -> C=CCCCBCC(C)=O | 24.2 ± 0.7 | -4.6 ± 0.7
CC(=O)CBCC1CCC1 -> C.O=C=CBCC1CCC1 | 78.7 ± 0.7 | +9.1 ± 0.7
CC(C)CC(C=O)N=O -> CC(C)C/C(C=O)=N/O | 49.6 ± 0.7 | -18.4 ± 0.6
CC(C)CC(C=O)N=O -> CC(C)CC1=NOC1O | 61.5 ± 0.7 | -5.2 ± 0.6
CBB(O)O -> BCB(O)O | 35.9 ± 0.3 | -11.1 ± 0.3
CBB(O)O -> CB(O)BO | 40.6 ± 0.3 | -2.9 ± 0.3
CBB(O)O -> CB1OB1O.[H][H] | 50.0 ± 0.4 | +13.7 ± 0.3
CBB(O)O -> C.OB1BO1 | 56.4 ± 0.4 | +11.4 ± 0.3
CBB(O)O -> BC.O=BO | 63.0 ± 0.3 | +15.6 ± 0.3
S=C1CCN1C1CN1 -> C1=NC1.SC1=NCC1 | 52.0 ± 0.6 | +44.8 ± 0.6
S=C1CCN1C1CN1 -> C=C.S=C=NC1CN1 | 56.1 ± 0.6 | +14.9 ± 0.6
S=C1CCN1C1CN1 -> S=C1CCN=CCN1 | 57.3 ± 0.6 | -29.3 ± 0.6
S=C1CCN1C1CN1 -> N=CCN1CCC1=S | 57.6 ± 2.1 | -16.2 ± 0.6
S=C1CCN1C1CN1 -> C/N=C/N1CCC1=S | 63.8 ± 0.6 | -19.0 ± 0.6
S=C1CCN1C1CN1 -> C1=NC1.S=C1CCN1 | 77.5 ± 0.6 | +32.1 ± 0.6
O=CC1=NCCCO1 -> C=C.C=NC(=O)C=O | 53.7 ± 0.6 | +36.6 ± 0.6
O=CC1=NCCCO1 -> C=CCNC(=O)C=O | 77.4 ± 0.6 | -2.8 ± 0.6
O=CC1=NCCCO1 -> C=CC/N=C(\O)C=O | 79.4 ± 0.6 | +13.5 ± 0.6
O=CC1=NCCCO1 -> O=C/C=N/CCC=O | 86.8 ± 0.6 | +12.9 ± 0.6
O=CC1=NCCCO1 -> O/C=C1/N=CCCO1 | 86.8 ± 0.6 | +8.9 ± 0.6
CC([SiH3])(P)S.[OH+]=CC1[BH2-]C1 -> C[C@]([SiH3])(P)S[C@@H]1CC[BH2-][OH+]1 | 43.6 ± 0.7 | -29.5 ± 0.7
C[C@H]1C[Si@]1(C)C=O -> CC(C)[Si](C)=C=O | 54.6 ± 0.5 | -1.9 ± 0.5
C[C@H]1C[Si@]1(C)C=O -> C=C[Si](C)(C)C=O | 61.8 ± 2.1 | -17.8 ± 0.5
C[C@H]1C[Si@]1(C)C=O -> C=[Si](C=O)CCC | 70.6 ± 2.1 | +11.2 ± 0.5
COC(CON)OC(=N)C=O -> CO[C@H](CON)OC1=N[C@@H]1O | 63.4 ± 2.1 | +32.0 ± 0.8
COC(CON)OC(=N)C=O -> COC(C=O)OC(=N)C=O.N | 69.7 ± 2.2 | -25.4 ± 0.8
OBCc1ccco1 -> B=O.C=C1CC=CO1 | 37.4 ± 0.6 | +31.0 ± 0.6
OBCc1ccco1 -> OB1CC12C=CCO2 | 84.7 ± 0.6 | +44.3 ± 0.6
OBCc1ccco1 -> OB/C=C1/C=CCO1 | 87.0 ± 0.6 | +7.2 ± 0.6